Calculated reactions, lowest barriers found (gas phase, electronic energies; relative to separate molecules; products apart, ions in contact; machine-learned potential)

Reactant: FCC1=C=C2CCC2CO1
Product: C=CCCC#CC(=O)CF
Barrier: 91 ± 3 kJ/mol
Reaction energy: -124 ± 3 kJ/mol

Reactant: FCC1=C=C2CCC2CO1
Product: C=O.FCC#CC1=CCC1
Barrier: 151 ± 3 kJ/mol
Reaction energy: 28 ± 3 kJ/mol

Reactant: FCC1=C=C2CCC2CO1
Product: FCC1=CC2=CCC2CO1
Barrier: 267 ± 3 kJ/mol
Reaction energy: -166 ± 3 kJ/mol

Reactant: CC1C2=CP21.O=c1sssc1=O
Product: CC1C2=CP1SSSC(=O)C2=O
Barrier: -40 ± 4 kJ/mol
Reaction energy: -325 ± 4 kJ/mol

Reactant: CC1C2=CP21.O=c1sssc1=O
Product: CC=C=CP1OC(C([O-])=S=S)=[S+]1
Barrier: -6 ± 4 kJ/mol
Reaction energy: -146 ± 9 kJ/mol

Reactant: CSCC1C=CC1=O
Product: CSC/C=C/C=C=O
Barrier: 123 ± 2 kJ/mol
Reaction energy: -19 ± 2 kJ/mol

Reactant: CSCC1C=CC1=O
Product: CS/C=C\CC=C=O
Barrier: 276 ± 2 kJ/mol
Reaction energy: -1 ± 2 kJ/mol

Reactant: CSCC1C=CC1=O
Product: OC1=C[C@H]2CSC[C@@H]12
Barrier: 381 ± 2 kJ/mol
Reaction energy: -40 ± 2 kJ/mol

Reactant: CSCC1C=CC1=O
Product: CSCC1=CC=C1O
Barrier: 389 ± 3 kJ/mol
Reaction energy: 182 ± 2 kJ/mol

Reactant: C/C=C1/NC2=C(C2)O1
Product: C=c1[c-][nH+]/c(=C/C)o1
Barrier: 6 ± 2 kJ/mol
Reaction energy: -172 ± 2 kJ/mol

Reactant: C/N=C1\S\C1=C(/N)[SiH3]
Product: CNC1=C(C(N)=[SiH2])S1
Barrier: 180 ± 2 kJ/mol
Reaction energy: 149 ± 2 kJ/mol

Reactant: C=C(COC)C1=CNC1
Product: C=C(C=N)C(=C)COC
Barrier: 126 ± 3 kJ/mol
Reaction energy: -64 ± 3 kJ/mol

Reactant: C=C(COC)C1=CNC1
Product: C=C(C)C1=CNC1.C=O
Barrier: 214 ± 3 kJ/mol
Reaction energy: 33 ± 3 kJ/mol

Reactant: C=C(COC)C1=CNC1
Product: COC/C(C)=C1/C=NC1
Barrier: 364 ± 3 kJ/mol
Reaction energy: -23 ± 3 kJ/mol

Reactant: O=C1OC([O-])=C(c2ccncc2)C1OO
Product: O.O=C1OC([O-])=C2OC12c1ccncc1
Barrier: 129 ± 4 kJ/mol
Reaction energy: -31 ± 4 kJ/mol

Reactant: CB[C@]1(S)C[C@H]1C#CCC
Product: CBC(=S)CC=C=CCC
Barrier: 95 ± 3 kJ/mol
Reaction energy: -24 ± 3 kJ/mol

Reactant: CB[C@]1(S)C[C@H]1C#CCC
Product: CCC=C=CCC1=[S+][BH-]1C
Barrier: 98 ± 3 kJ/mol
Reaction energy: -26 ± 3 kJ/mol

Reactant: CB[C@]1(S)C[C@H]1C#CCC
Product: CCC#C[C@@H]1C[C@@H]1B(C)S
Barrier: 178 ± 3 kJ/mol
Reaction energy: -133 ± 3 kJ/mol

Reactant: CB[C@]1(S)C[C@H]1C#CCC
Product: CCC=C=CCC1=[B-](C)[SH+]1
Barrier: 251 ± 3 kJ/mol
Reaction energy: 15 ± 3 kJ/mol